Calculated reactions, lowest barriers found (electronic energies, gas phase; products apart; from a machine-learned potential)

{"reactant": "C=C=C=C(O)SC", "reactions_kcal_mol": [{"product": "CC#CC(=O)SC", "reaction_energy": -25.6, "barrier": 36.7, "error": 0.5, "type": "[1,5] hydrogen shift"}, {"product": "C=C=CC(=O)SC", "reaction_energy": -26.9, "barrier": 39.1, "error": 0.5, "type": "[1,3] hydrogen shift"}, {"product": "C=CC#CO.C=S", "reaction_energy": 31.2, "barrier": 46.7, "error": 0.5}, {"product": "C=C=C=C=O.CS", "reaction_energy": 14.5, "barrier": 47.7, "error": 0.5, "type": "loss of methanethiol"}, {"product": "C=C=C(C)C(O)=S", "reaction_energy": -26.4, "barrier": 66.2, "error": 2.1, "type": "[1,3] shift of a group"}]}